Computed reactant, transition state and product (gas phase, electronic energies; from a machine-learned potential, ±0.4 kcal/mol)

N#CC1(Cl)BC1 → C=C(Cl)BC#N

9
reactant, positions in Å
N 2.611 0.526 -0.800
C 1.593 0.100 -0.446
C 0.310 -0.377 -0.031
Cl 0.290 -2.002 0.655
B -1.040 -0.041 -0.713
C -0.688 0.611 0.611
H -1.757 -0.288 -1.609
H -1.143 0.318 1.549
H -0.341 1.638 0.592

9
transition state, 31.2 kcal/mol above the reactant
N 2.156 0.371 -1.191
C 1.037 0.229 -0.891
C 0.047 -0.633 0.294
Cl 0.767 -1.964 1.034
B -0.623 0.104 -0.803
C -0.657 0.590 0.744
H -1.228 0.003 -1.808
H -1.552 0.342 1.306
H -0.111 1.443 1.122

9
product, -32.4 kcal/mol relative to the reactant
N 2.040 -0.236 -2.599
C 1.169 -0.024 -1.862
C 0.041 -0.110 0.568
Cl 1.448 -0.885 1.227
B 0.000 0.272 -0.915
C -1.007 0.146 1.368
H -0.965 0.806 -1.347
H -1.878 0.630 0.949
H -1.014 -0.114 2.417

Bond lengths, start to saddle to product (Å; atoms in order): C2–C3 1.43, 1.77, 2.68; B5–C6 1.52, 1.62, 2.50; C2–B5 2.65, 1.67, 1.53